Calculated relative energies of isomers, eV (electronic energies, gas phase; best shapes found; machine-learned potential)

C/C=C/[C@H]1C[C@H](Br)CO1 < C=C(Br)CC(C=O)CC < C=C(Br)CO/C=C/CC
0.00, 0.03 ± 0.03, 0.81 ± 0.03

C=C(CC(C=O)c1cccs1)B(O)O < C=C(CO/C=C\c1cccs1)B(O)O < O[B-](O)=C1COC(/C=C2/C=CC=[S+]2)C1
0.00, 0.37 ± 0.04, 1.92 ± 0.10